Computed reactant, transition state and product (gas phase, electronic energies; from a machine-learned potential, ±0.6 kcal/mol)

C=C[N+](=O)[O-].[Cl-] → C=CCl.O=N[O-] (substitution at carbon)

Reactant (Å):
C 0.07 -0.57 0.90
C -0.09 0.19 -0.18
N 1.04 0.49 -1.05
O 0.80 1.19 -2.03
O 2.15 0.04 -0.79
H -0.83 -0.74 1.49
H 1.03 -0.97 1.16
H -1.03 0.62 -0.49
Cl -3.19 -0.01 1.25

Transition state (Å), 43.2 kcal/mol above it:
C -0.04 -0.60 1.00
C -0.54 0.27 0.16
N 1.06 0.13 -1.21
O 0.93 0.85 -2.20
O 2.05 -0.60 -1.08
H -0.57 -0.85 1.91
H 0.91 -1.06 0.76
H -0.85 0.96 -0.59
Cl -2.49 0.85 1.20

Product (Å), at +15.4 kcal/mol:
C -0.09 -0.74 1.25
C -0.91 0.15 0.70
N 0.98 0.61 -1.85
O 1.36 1.07 -2.95
O 1.73 -0.25 -1.30
H -0.31 -1.22 2.19
H 0.81 -0.95 0.69
H -0.71 0.65 -0.24
Cl -2.41 0.62 1.47

Bond lengths, start to saddle to product (Å; atoms in order): C2–N3 1.45, 2.11, 3.21; C2–Cl9 3.42, 2.28, 1.75


C=C(Cl)C/C(=C\C)CCC → C=C[C@]1(CCC)C[C@@]1(C)Cl

Reactant (Å):
C -2.62 1.83 -1.73
C -1.89 1.53 -0.67
Cl -1.08 2.80 0.21
C -1.68 0.15 -0.11
C -0.23 -0.28 -0.08
C 0.42 -0.62 -1.20
C -0.16 -0.62 -2.58
C 0.40 -0.29 1.29
C 1.85 -0.73 1.37
C 2.37 -0.68 2.80
H -2.73 2.85 -2.08
H -3.12 1.04 -2.28
H -2.09 0.12 0.91
H -2.28 -0.54 -0.71
H 1.46 -0.90 -1.12
H 0.28 -1.42 -3.18
H -1.24 -0.77 -2.57
H 0.03 0.32 -3.09
H 0.31 0.72 1.71
H -0.20 -0.93 1.94
H 1.95 -1.74 0.97
H 2.47 -0.08 0.73
H 3.41 -1.02 2.86
H 1.77 -1.32 3.45
H 2.33 0.33 3.19

Transition state (Å), 45.0 kcal/mol above it:
C -1.76 1.47 -1.96
C -1.68 1.29 -0.56
Cl -1.12 2.59 0.44
C -1.88 -0.05 0.06
C -0.43 -0.41 -0.00
C 0.20 -0.74 -1.18
C -0.42 -0.80 -2.44
C 0.32 -0.27 1.30
C 1.82 -0.56 1.26
C 2.44 -0.45 2.65
H -1.54 2.47 -2.32
H -2.64 1.03 -2.41
H -2.27 -0.02 1.07
H -2.52 -0.66 -0.58
H 1.28 -0.80 -1.16
H 0.20 -1.03 -3.30
H -1.45 -1.12 -2.52
H -0.92 0.65 -2.45
H 0.18 0.74 1.69
H -0.15 -0.93 2.03
H 1.99 -1.57 0.86
H 2.31 0.13 0.58
H 3.50 -0.67 2.62
H 1.97 -1.15 3.34
H 2.31 0.56 3.05

Product (Å), at +6.1 kcal/mol:
C -1.05 1.50 -2.06
C -1.10 1.09 -0.62
Cl -0.92 2.48 0.46
C -2.03 -0.00 -0.17
C -0.54 -0.24 -0.16
C 0.06 -1.12 -1.19
C -0.54 -2.17 -1.75
C 0.15 -0.32 1.19
C 1.61 0.11 1.17
C 2.21 0.14 2.56
H -0.10 1.98 -2.29
H -1.85 2.21 -2.27
H -2.51 0.12 0.79
H -2.63 -0.47 -0.94
H 1.09 -0.90 -1.48
H -0.03 -2.79 -2.48
H -1.56 -2.44 -1.49
H -1.18 0.63 -2.70
H -0.39 0.30 1.91
H 0.08 -1.35 1.55
H 2.19 -0.56 0.53
H 1.68 1.11 0.72
H 3.26 0.43 2.54
H 2.14 -0.84 3.03
H 1.69 0.85 3.20

Bond lengths, start to saddle to product (Å; atoms in order): C7–H18 1.09, 1.53, 3.03; C1–H18 3.34, 1.28, 1.09; C2–C5 2.52, 2.19, 1.51